[1,2] hydrogen shift, calculated barrier and reaction energy (gas phase, no zero-point energy; closed-shell steps only; from a machine-learned potential)

barrier, reaction energy in kcal/mol
CCC1OC=CN1C | CCC1OC[C]N1C | 56.2 ± 0.6 | +21.8 ± 0.6
CCC1COC=C1N | CC[C@@H]1CO[C][C@H]1N | 61.1 ± 0.6 | +40.3 ± 0.6
CC1CCN=C1N=O | CC1CC=[NH+]/C1=N/[O-] | 62.0 ± 2.1 | +11.9 ± 2.1
C=C(C)C(O)=C=CO | C=C(C)/C(O)=C\[C]O | 67.7 ± 0.4 | +23.0 ± 0.3
C=C(NCC)C1CNC=NO1 | C=C(NCC)C1CN[C]NO1 | 69.3 ± 0.8 | +25.9 ± 0.8
CCC#COCCN | C/C=C\[C]OCCN | 73.1 ± 0.6 | +26.6 ± 0.6